Calculated relative energies of isomers, kcal/mol (gas phase, no zero-point energy; best shapes found; ±0.6 kcal/mol)

CNC(=N)CPC < C/N=C(/N)CPC < C[N-]/C([NH3+])=C/PC
0.0, 2.2, 40.2

NC(=O)COCOCO < N=C(O)COCOCO < N/C(O)=C\OCOCO
0.0, 12.2, 25.6